Isomers, calculated energies in kcal/mol (gas phase, electronic energies; best shapes found)

CC1(C)[C@@H](Cl)C[C@]1(C)Br  0.0
C=C(Br)C(C)C(C)(C)Cl  1.0 ± 0.6
C=C(Br)C(C)(C)C(C)Cl  2.1 ± 0.6
C[C@@H]1C(C)(C)[C@@]1(Br)CCl  9.1 ± 0.6

CC(=C=N)[C@@]1(C)NB(N)[C@@H]1C  0.0
C[C@@H]1CC(=C=N)[C@](C)(N)B1N  7.2 ± 0.8
C=CB(N)C(C)(N)C(C)=C=N  19.9 ± 0.8
C=C[B-](N)(C(C)=[NH2+])C(C)=C=N  38.1 ± 0.8
CC(=C=N)[C@@](C)(N)B1N[C@@H]1C  56.5 ± 0.8

C=CC1=CCCC1=O  0.0
C/C=C1/C=CCC1=O  1.3 ± 0.3
C=CC1=C(O)CC=C1  13.4 ± 0.3
C=CC1=CCC=C1O  13.4 ± 0.3
C=CC(=C=O)/C=C\C  26.2 ± 0.3
O=C1CCC2CC=C12  28.1 ± 0.3
C=C/C=C/CC=C=O  28.5 ± 0.3

C=CC(=N)OC(F)=C=S  0.0
O=C1NCC1SC#CF  5.4 ± 0.6
FC(=C=S)OC1=CCN1  26.4 ± 0.6
F[C@@H]1[C]S[C@H]2CN=C2O1  26.8 ± 0.6

CS[C@H]1C(C)=C(C)O[C@@H]1C  0.0
CS[C@@]1(C)O[C@H](C)C=C1C  3.4 ± 0.7
C=C/C=C(/C)C(C)(O)SC  17.4 ± 0.7
CSC1(C)[OH+]C(C)=C[C-]1C  77.3 ± 0.7

CCC1=COC(=S)CC(C)O1  0.0
C/C=C\C(=S)O/C=C(\O)CC  4.2 ± 0.8
C/C=C\[C@@]1(S)O[C@@H]1C(=O)CC  14.2 ± 0.8
CCC1=C(O/C=C(\O)CC)S1  47.5 ± 0.8

C[C@@H]1CC(=O)[C@H](N=N)C1  0.0
C/C=C/C(N=N)C(C)=O  17.4 ± 0.6
C=C(O)C(/C=C/C)N=N  28.4 ± 0.6

C=C(N)CC(N)=O  0.0
C=C(N)CNC=O  9.6 ± 0.5
C=C(N)COC=N  27.0 ± 0.5
C=C(N)C/C=[NH+]/[O-]  66.0 ± 0.5
C=C(N)CC1NO1  70.3 ± 0.5

C=CC(=C=O)C(=S)CC  0.0
C=COC#CC(=S)CC  41.8 ± 0.7
C=COC#C/C(S)=C/C  45.3 ± 0.7
CCC(=S)C1=[C-][O+]=CC1  55.7 ± 0.7
CCC1=C=C2OC2CS1  63.0 ± 0.7

C=CC1=CCC(F)C1=O  0.0
O=C1C2=CC[C@@H]2C[C@H]1F  27.2 ± 0.6
C#CC(=O)C(F)CC=C  41.3 ± 0.6
CC(F)C(=O)C1=CC=C1  59.1 ± 0.6